Computed barriers for different R in [R]C(C=C)OC=N (loss of hydrogen cyanide) (gas phase, electronic energies; products apart; closed-shell steps only; lowest routes found; from a machine-learned potential)

R = methoxycarbonyl: C=CC(OC=N)C(=O)OC → C#N.C=CC(O)C(=O)OC

barrier, reaction energy (kJ/mol)
- 2-furyl  276 ± 3  +50 ± 3
- methoxymethyl  276 ± 3  +43 ± 3
- chloro  271 ± 2  +42 ± 2
- oxiranyl  273 ± 3  +46 ± 3
- carboxymethyl  288 ± 3  +45 ± 3
- carbamoyl  272 ± 3  +41 ± 3
- phenyl  275 ± 4  +54 ± 4
- methoxy  286 ± 2  +42 ± 2
- amino  295 ± 2  +62 ± 2
- cyclobutyl  287 ± 3  +52 ± 3
- trifluoromethoxy  268 ± 3  +35 ± 3
- acetamido  276 ± 3  +37 ± 3
- trimethylsilyl  275 ± 3  +53 ± 3
- 4-chlorophenyl  277 ± 4  +54 ± 4
- cyanomethyl  279 ± 3  +53 ± 3
- ethynyl  276 ± 2  +50 ± 2
- H  279 ± 2  +57 ± 2
- phenoxy  285 ± 4  +41 ± 4
- trifluoromethyl  276 ± 3  +45 ± 3
- hydroxymethyl  277 ± 2  +52 ± 2
- formyl  278 ± 2  +45 ± 2
- methoxycarbonyl  280 ± 3  +43 ± 3
- dihydroxyboryl  272 ± 3  +47 ± 3
- acetyl  284 ± 3  +44 ± 3
- 2-oxopropyl  280 ± 3  +43 ± 3
- 2-hydroxyethyl  286 ± 3  +50 ± 3